[2+2] cycloaddition, calculated barrier and reaction energy (gas phase, no zero-point energy; relative to separate molecules; ±0.6 kcal/mol)

barrier, reaction energy in kcal/mol
C=P(C)(C)C.CCN=C=O>>CC/N=C1\CP(C)(C)(C)O1  -0.3  -20.0
BO.CN=C=O>>CN1[BH2-][OH+]C1=O  5.7  0.8
C=COC.O=C=NCS>>COC1CC(=O)N1CS  43.0  -17.8
C=P.CN=C=O>>C/N=C1/OCP1  43.6  2.0
O=C=NCBr.c1ccoc1>>BrC/N=C1/O[C@@H]2OC=C[C@H]12  46.2  14.2
C=COC.O=C=NCCl>>COC1CN(CCl)C1=O  47.2  -11.9